[1,3] hydrogen shift, calculated (gas phase, no zero-point energy; closed-shell steps only)

(barrier, reaction energy; kJ/mol)
- CCC(N)(O)CC(C)=O → C=C(O)CC(N)(O)CC: 306 ± 3, 51 ± 3
- CC1=C(O)C(C)C=CC1 → C[C@H]1C=CC[C@H](C)C1=O: 270 ± 2, -34 ± 2
- N#CC(=C=NO)[C@]1(Br)C[C@@H]1O → N#C/C(=C/N=O)[C@]1(Br)C[C@@H]1O: 258 ± 3, -3 ± 9
- NC1=NCC1=O → N=C1NCC1=O: 263 ± 2, 9 ± 2
- C[C@H]1N[C@](C)(N)NO[C@@H]1C → C[C@H]1N[C@](C)([NH3+])[N-]O[C@@H]1C: 237 ± 3, 221 ± 3
- CN(C)C(C(=O)O)C(=O)O → CN(C)C(C(=O)O)=C(O)O: 296 ± 3, 18 ± 3
- C/C=C(/O)Br → CCC(=O)Br: 240 ± 1, -85 ± 1
- CC[C@](N)(S)[C@H](C)P → CC[C@]([NH3+])([S-])[C@H](C)P: 126 ± 2, 76 ± 2
- CC(CCC=O)C(=N)F → CC(C/C=C/O)C(=N)F: 301 ± 3, 37 ± 3
- COCC(C(=O)O)C(=O)O → COCC(C(=O)O)=C(O)O: 270 ± 2, 15 ± 2
- CCP(C)NC(C)=O → C=C(O)NP(C)CC: 282 ± 2, 102 ± 2
- CC/C(=C/O)C(=S)Cl → CCC(C=O)C(=S)Cl: 280 ± 3, 20 ± 2